Computed reactions, easiest found (gas phase, no zero-point energy; relative to separate molecules; ±4 kJ/mol)

**CNC.N#Cc1ccc(CO)cc1**

| product | barrier (kJ/mol) | reaction energy (kJ/mol) |
|---|---|---|
| CN(C)C(=N)c1ccc(CO)cc1 | 198 | -61 |
| CN(C)C1(CO)C=CC(C#N)=CC1 | 239 | +51 |